Reactions found by calculation (electronic energies, gas phase; machine-learned potential, ±0.6 kcal/mol)

O=[C:1]1[BH:2][C@@H]2N[C@@H]2[C:3]1=O → O=[C:3]1C2NC2[BH-:2]1[C:1]#[O+] ([1,2] shift of a group): broken C1–C3; formed B2–C3; activation energy 16.4 kcal/mol; reaction energy -2.5 kcal/mol

O=[C:1]1B[C@@H:2]2N[C@@H:3]2[C:4]1=O → O=[C:4]=[CH:3]N/[CH:2]=[BH-]\[C:1]#[O+] (rearrangement): broken C1–C4, C2–C3; activation energy 31.3 kcal/mol; reaction energy -5.7 kcal/mol

O=C1C(=O)[BH:1][C@H:2]2[C@@H]1[NH:3]2 → O=C1C(=O)[BH2-:1][N+:3]2=[CH:2]C12 (rearrangement): broken B1–C2, N3–H4; formed B1–N3, B1–H4; activation energy 40.7 kcal/mol; reaction energy +24.2 kcal/mol

O=[C:1]1[BH:2][C@H]2[C@H]([NH:3]2)[C:4]1=O → O=[CH:4]C1C2[BH-:2]([C:1]#[O+])[N:3]21 (rearrangement): broken C1–C4, N3–H5; formed B2–N3, C4–H5; activation energy 59.6 kcal/mol; reaction energy -1.1 kcal/mol

O=C1C(=[O:1])[BH:2][C@H]2[C@@H]1[NH:3]2 → O=C1C(=[OH+:1])[BH-:2]2C3C1[N:3]32 (rearrangement): broken N3–H4; formed O1–H4, B2–N3; activation energy 68.4 kcal/mol; reaction energy -2.6 kcal/mol